Lowest calculated barriers found (gas phase, electronic energies; reactants and products apart; closed-shell steps only)

C=C/C=C/c1ccc(C)cc1.S
* Cc1ccc(C/C=C\CS)cc1, Ea = 36.7 ± 0.8 kcal/mol; ΔE = -12.8 ± 0.8 kcal/mol
* C=CCC(S)c1ccc(C)cc1, Ea = 49.3 ± 0.9 kcal/mol; ΔE = -12.4 ± 0.8 kcal/mol


BO.C=C/C=C/P(C)C
* CC(BO)/C=C/P(C)C, Ea = 16.1 ± 0.6 kcal/mol; ΔE = -30.8 ± 0.6 kcal/mol
* CP(C)C/C=C\CBO, Ea = 29.9 ± 0.6 kcal/mol; ΔE = -32.3 ± 0.6 kcal/mol
* C/C=C\C(BO)P(C)C, Ea = 31.2 ± 0.6 kcal/mol; ΔE = -31.9 ± 0.6 kcal/mol
* BOC(/C=C\C)P(C)C, Ea = 50.0 ± 0.6 kcal/mol; ΔE = -9.6 ± 0.6 kcal/mol
* BOC(C=C)CP(C)C, Ea = 50.3 ± 0.6 kcal/mol; ΔE = -10.2 ± 0.6 kcal/mol
* CP(C)C/C=C/CBO, Ea = 50.8 ± 0.7 kcal/mol; ΔE = -31.2 ± 0.6 kcal/mol
* BOC(CC=C)P(C)C, Ea = 55.6 ± 0.6 kcal/mol; ΔE = -8.0 ± 0.6 kcal/mol
* BOCC/C=C/P(C)C, Ea = 57.8 ± 0.6 kcal/mol; ΔE = -10.4 ± 0.6 kcal/mol


BO.C=C/C=C\OC
* CO/C=C\C(C)BO, Ea = 18.5 ± 0.6 kcal/mol; ΔE = -31.5 ± 0.6 kcal/mol
* COC/C=C\CBO, Ea = 27.7 ± 0.6 kcal/mol; ΔE = -27.4 ± 0.6 kcal/mol
* C/C=C\C(BO)OC, Ea = 31.6 ± 0.6 kcal/mol; ΔE = -28.3 ± 0.6 kcal/mol


BO.C=C/C=C/CC#N
* C=CCC(BO)CC#N, Ea = 17.4 ± 0.6 kcal/mol; ΔE = -28.8 ± 0.6 kcal/mol
* C=C/C=C/C/C=N/BO, Ea = 27.2 ± 0.6 kcal/mol; ΔE = -28.4 ± 0.6 kcal/mol
* C/C=C\C(BO)CC#N, Ea = 30.5 ± 0.6 kcal/mol; ΔE = -30.9 ± 0.6 kcal/mol
* B=O.CC/C=C/CC#N, Ea = 36.8 ± 0.6 kcal/mol; ΔE = -19.1 ± 0.6 kcal/mol
* N#CCC/C=C/CBO, Ea = 52.1 ± 0.7 kcal/mol; ΔE = -31.5 ± 0.6 kcal/mol
* C/C=C/C(BO)CC#N, Ea = 55.3 ± 0.6 kcal/mol; ΔE = -31.2 ± 0.6 kcal/mol
* O[BH2-]C1C=CC[N+]#CC1, Ea = 55.3 ± 0.6 kcal/mol; ΔE = 48.5 ± 0.6 kcal/mol


BO.C=C/C=C/Br
* OBCC/C=C/Br, Ea = 18.1 ± 0.5 kcal/mol; ΔE = -29.8 ± 0.5 kcal/mol
* C/C=C\C(Br)BO, Ea = 26.6 ± 0.5 kcal/mol; ΔE = -34.2 ± 0.5 kcal/mol
* BrC1C=CC[BH2-][OH+]1, Ea = 29.4 ± 0.5 kcal/mol; ΔE = 10.6 ± 0.5 kcal/mol
* BOC(Br)/C=C\C, Ea = 51.5 ± 0.5 kcal/mol; ΔE = -12.4 ± 0.5 kcal/mol
* BOC/C=C\CBr, Ea = 56.4 ± 0.5 kcal/mol; ΔE = -9.9 ± 0.5 kcal/mol


BO.C=C/C=C\F
* OBCC/C=C\F, Ea = 19.0 ± 0.5 kcal/mol; ΔE = -30.4 ± 0.5 kcal/mol
* C=CC(BO)CF, Ea = 20.6 ± 0.5 kcal/mol; ΔE = -30.4 ± 0.5 kcal/mol
* C=CCC(F)BO, Ea = 22.4 ± 0.5 kcal/mol; ΔE = -29.8 ± 0.5 kcal/mol
* OBC/C=C\CF, Ea = 29.8 ± 0.5 kcal/mol; ΔE = -29.2 ± 0.5 kcal/mol
* C/C=C\C(F)BO, Ea = 30.3 ± 0.5 kcal/mol; ΔE = -30.2 ± 0.5 kcal/mol
* OBC/C=C/CF, Ea = 53.5 ± 0.5 kcal/mol; ΔE = -31.9 ± 0.5 kcal/mol
* C/C=C/C(F)BO, Ea = 55.4 ± 0.5 kcal/mol; ΔE = -31.4 ± 0.5 kcal/mol


BO.C=C/C=C/CO
* OBCC/C=C/CO, Ea = 18.2 ± 0.6 kcal/mol; ΔE = -30.3 ± 0.6 kcal/mol
* C=CC(BO)CCO, Ea = 18.9 ± 0.6 kcal/mol; ΔE = -29.9 ± 0.6 kcal/mol
* OBC/C=C\CCO, Ea = 25.7 ± 0.6 kcal/mol; ΔE = -34.2 ± 0.6 kcal/mol
* C/C=C\C(BO)CO, Ea = 26.5 ± 0.6 kcal/mol; ΔE = -30.1 ± 0.6 kcal/mol
* C/C=C/C(BO)CO, Ea = 53.4 ± 0.6 kcal/mol; ΔE = -32.6 ± 0.6 kcal/mol
* BOCC/C=C/CO, Ea = 64.2 ± 0.6 kcal/mol; ΔE = -10.0 ± 0.6 kcal/mol
* BOC(/C=C/C)CO, Ea = 64.2 ± 0.7 kcal/mol; ΔE = -14.4 ± 0.6 kcal/mol


BO.C=C/C=C/S
* OBCC/C=C/S, Ea = 16.8 ± 0.5 kcal/mol; ΔE = -29.3 ± 0.5 kcal/mol
* C=CC(BO)CS, Ea = 19.9 ± 0.5 kcal/mol; ΔE = -27.9 ± 0.5 kcal/mol
* C=C/C=C/SBO.[H][H], Ea = 26.1 ± 0.5 kcal/mol; ΔE = -14.8 ± 0.5 kcal/mol
* OBC/C=C/CS, Ea = 52.0 ± 0.5 kcal/mol; ΔE = -31.3 ± 0.5 kcal/mol


BO.C=CC=C
* C=CCCBO, Ea = 15.7 ± 0.4 kcal/mol; ΔE = -30.5 ± 0.4 kcal/mol
* C/C=C\CBO, Ea = 29.4 ± 0.4 kcal/mol; ΔE = -33.7 ± 0.4 kcal/mol
* C=C/C=C\BO.[H][H], Ea = 42.0 ± 0.4 kcal/mol; ΔE = -1.0 ± 0.4 kcal/mol
* BOC(C)C=C, Ea = 50.0 ± 0.4 kcal/mol; ΔE = -12.9 ± 0.4 kcal/mol
* C/C=C/CBO, Ea = 50.8 ± 0.4 kcal/mol; ΔE = -33.9 ± 0.4 kcal/mol
* BOC/C=C\C, Ea = 53.9 ± 0.4 kcal/mol; ΔE = -10.2 ± 0.4 kcal/mol


BO.C=C/C=C\S(C)(=O)=O
* C=CCC=S(C)(=O)OBO, Ea = 19.9 ± 0.7 kcal/mol; ΔE = -15.4 ± 0.7 kcal/mol
* BOC(C=C)C=S(C)(=O)O, Ea = 39.6 ± 0.7 kcal/mol; ΔE = 32.2 ± 0.7 kcal/mol
* C=CC(BO)C=S(C)(=O)O, Ea = 60.4 ± 0.8 kcal/mol; ΔE = 13.0 ± 0.7 kcal/mol


C#CC/C=C/C=C.NO
* C#CCC(/C=C\C)ON, Ea = 48.8 ± 0.6 kcal/mol; ΔE = -14.3 ± 0.6 kcal/mol
* C#CC/C=C/CCNO, Ea = 55.0 ± 0.6 kcal/mol; ΔE = -16.6 ± 0.6 kcal/mol


C=C/C=C/COC.NO
* C=CCC(COC)ON, Ea = 54.1 ± 0.6 kcal/mol; ΔE = -13.7 ± 0.6 kcal/mol